Isomers by computed energy, kJ/mol (gas phase, no zero-point energy; best shapes found; ±2 kJ/mol)

CC(=O)C(F)=C=O  0
O=C1CC(O)=C1F  5
C=C(O)C(F)=C=O  60
C=C1OC(O)=C1F  132

---

CP(C#N)C(C)(C)F  0
CPC(C)(F)CC#N  31
CP1C(=N)CC1(C)F  81

---

CO/N=C/C#[N+][c-]1cccc1  0
CON=C=C=NC1=CC=CC1  27
CON=C=C=NC1=CCC=C1  40
CON=C=C=NC1C=CC=C1  66

---

C#CCC(C)(N)C=O  0
C#CC[C@]1(C)N[C@H]1O  73
C=C=CO/C=C(\C)N  78
C[C@]1(N)C=C=C[C@H]1O  167

---

C=NCC(=C)C=O  0
C=C(C=O)N1CC1  55
C=C=CON1CC1  320

---

N=C1[C@H]([SiH3])CN(N)S[C@]12CN2  0
C=C([SiH3])C(=N)C1(SNN)CN1  39
C=C([SiH3])C(=N)/C(=[NH+]/[CH2-])SNN  61
NNSC1(/C(N)=C2\C[SiH2]2)CN1  114

---

C=C(C)CS(N)(=O)=O  0
CC(C)=CS(N)(=O)=O  10
CC1COS(=N)(=O)C1  79
C=C(C)CS(=N)(=O)O  106
C=C(C)C=S(N)(=O)O  194

---

CC(=O)OCS(N)(=O)=O  0
CC(=O)OCS(=N)(=O)O  106
C=C(O)OCS(N)(=O)=O  119
CC1(O)OCS(=N)(=O)O1  140
CC(=O)OC=S(N)(=O)O  208
CC1(O)OC=S(N)(=O)O1  276

---

C=C(C)CN[SiH2]Cl  0
C/C(=C/[SiH2]Cl)CN  37
CC1(C[SiH2]Cl)CN1  104

---

C[C@H]1C[C@](N)(Cl)SCC1=O  0
C[C@H]1C[C@@]2(Cl)N[C@]1(O)CS2  17
CC(CC(=N)Cl)C(=O)CS  44
CC1=C(O)CSC(N)(Cl)C1  47
CC(/C=C(/N)Cl)C(=O)CS  82